[R]CC=N with vinyl alcohol (addition): computed barriers against R (electronic energies, gas phase; relative to separate molecules; lowest routes found; machine-learned potential, ±0.6 kcal/mol)

R = chloro: C=CO.N=CCCl → OCCN/C=C/Cl

R,barrier / kcal/mol,reaction energy / kcal/mol
ethynyl,43,-18
4-fluorophenyl,44,-17
carbamoyl,45,-16
chloro,47,-13
tert-butyl,47,-14
aminomethyl,47,-11